Calculated reactions, lowest barriers found (gas phase, electronic energies; reactants and products apart; closed-shell steps only)

From CC/C=C\C(=N)C(C)CBr

| product | reaction energy (kJ/mol) | barrier (kJ/mol) | kind |
|---|---|---|---|
| C/C=C/C=C(\N)C(C)CBr | -8 ± 3 | 129 ± 3 | [1,5] hydrogen shift |
| Br.C=C(C)C(=N)/C=C\CC | +85 ± 3 | 252 ± 3 | loss of hydrogen bromide |
| C/C=C\Br.CCCC=C=N | +147 ± 3 | 306 ± 3 |  |

* * *

From COC[C@H]1CS[C@H](N)O1

| product | reaction energy (kJ/mol) | barrier (kJ/mol) | kind |
|---|---|---|---|
| COCC(CS)OC=N | +38 ± 3 | 161 ± 3 |  |
| COCC(O)CSC=N | +28 ± 3 | 250 ± 3 |  |

* * *

From CC#CN(C)O/C=C/C

| product | reaction energy (kJ/mol) | barrier (kJ/mol) | kind |
|---|---|---|---|
| CN=C=C(C)C(C)C=O | -266 ± 3 | 39 ± 3 | [3,3] sigmatropic shift |

* * *

From CC/C=C\N.O=C1CC2ON12

| product | reaction energy (kJ/mol) | barrier (kJ/mol) | kind |
|---|---|---|---|
| CC[C@H](C=N)[C@@]1(O)C[C@@H]2ON21 | -77 ± 3 | 60 ± 3 | addition |
| C/C=C/[C@H](N)[C@@]1(O)C[C@@H]2ON21 | -69 ± 3 | 142 ± 3 | addition |
| CCC[C@H](N)OC1=C[C@@H]2ON12 | +33 ± 3 | 150 ± 3 | addition |

* * *

From CC(C)=C=C=NC=N

| product | reaction energy (kJ/mol) | barrier (kJ/mol) | kind |
|---|---|---|---|
| CC1=C([C]NC=N)C1 | +168 ± 2 | 327 ± 3 |  |

* * *

From CNC[C@](C)(O)SS[Si@H](C)N

| product | reaction energy (kJ/mol) | barrier (kJ/mol) | kind |
|---|---|---|---|
| CNCC(C)=O.C[SiH](N)SS | +66 ± 3 | 207 ± 3 |  |
| CN/C=C(\C)SS[SiH](C)N.O | +48 ± 3 | 285 ± 3 | loss of water |
| C=C(CNC)SS[SiH](C)N.O | +78 ± 3 | 300 ± 3 | loss of water |
| CNCC(C)(O)S.C[Si](N)=S | +50 ± 3 | 319 ± 9 |  |
| CC(=O)SS[SiH](C)N.CNC | +43 ± 3 | 366 ± 3 | loss of dimethylamine |
| C.CNCC(=O)SS[SiH](C)N | +27 ± 3 | 378 ± 3 | loss of methane |

* * *

From CCCC1C=CN1

| product | reaction energy (kJ/mol) | barrier (kJ/mol) | kind |
|---|---|---|---|
| CCC/C=C\C=N | -78 ± 2 | 139 ± 2 | ring opening |
| C1=CN=C1.CCC | +219 ± 2 | 383 ± 9 |  |

* * *

From CCOC#C/C(C)=C\N

| product | reaction energy (kJ/mol) | barrier (kJ/mol) | kind |
|---|---|---|---|
| CCOC=C=C(C)C=N | -34 ± 3 | 164 ± 3 | [1,5] hydrogen shift |